Calculated start, saddle point and product (gas phase, no zero-point energy; machine-learned potential, ±0.8 kcal/mol)

CCC(C)(OC)SCC=C=O → C/C=C(\C)SCC=C=O.CO (loss of methanol)

Reactant (Å):
C 2.615 0.265 1.365
C 1.544 0.811 0.427
C 0.607 -0.256 -0.125
C -0.065 -1.069 0.970
O 1.405 -1.049 -0.978
C 0.818 -2.245 -1.460
S -0.649 0.544 -1.230
C -1.832 1.241 -0.036
C -2.762 2.162 -0.769
C -4.028 1.857 -0.947
O -5.150 1.585 -1.082
H 2.188 -0.117 2.291
H 3.171 -0.537 0.885
H 3.317 1.055 1.629
H 2.009 1.294 -0.431
H 0.946 1.567 0.939
H 0.678 -1.698 1.462
H -0.857 -1.702 0.574
H -0.497 -0.408 1.721
H 0.725 -2.992 -0.669
H 1.490 -2.623 -2.225
H -0.164 -2.058 -1.900
H -2.390 0.444 0.451
H -1.285 1.795 0.727
H -2.402 3.070 -1.229

Transition state (Å), 70.7 kcal/mol above it:
C 2.217 0.337 1.709
C 1.404 0.650 0.471
C 0.268 -0.115 0.120
C -0.101 -1.370 0.838
O 1.326 -0.835 -1.422
C 1.511 -2.040 -2.128
S -0.955 0.604 -0.951
C -1.957 1.452 0.324
C -2.965 2.320 -0.364
C -4.223 1.956 -0.485
O -5.336 1.636 -0.572
H 1.675 0.564 2.629
H 2.513 -0.710 1.749
H 3.129 0.929 1.710
H 1.899 -0.022 -0.580
H 1.365 1.690 0.168
H 0.784 -1.919 1.149
H -0.726 -2.003 0.214
H -0.663 -1.106 1.739
H 1.674 -2.888 -1.455
H 2.374 -1.952 -2.790
H 0.633 -2.243 -2.746
H -2.450 0.715 0.956
H -1.295 2.055 0.942
H -2.669 3.231 -0.863

Product (Å), at 12.1 kcal/mol:
C 2.496 0.005 0.996
C 1.324 0.696 0.371
C 0.047 0.280 0.369
C -0.472 -0.970 1.017
O 1.069 -1.908 -1.955
C 2.438 -2.256 -1.870
S -1.108 1.214 -0.599
C -2.408 1.563 0.634
C -3.326 2.605 0.074
C -4.571 2.332 -0.253
O -5.675 2.094 -0.523
H 2.865 0.582 1.845
H 2.262 -0.997 1.344
H 3.317 -0.068 0.282
H 0.942 -1.082 -1.481
H 1.535 1.636 -0.125
H 0.300 -1.485 1.582
H -0.863 -1.649 0.260
H -1.285 -0.736 1.705
H 2.732 -2.516 -0.851
H 3.087 -1.455 -2.230
H 2.585 -3.126 -2.504
H -2.959 0.654 0.867
H -1.925 1.923 1.541
H -2.975 3.604 -0.135

Changing bonds at start, saddle and product (Å; atoms numbered as listed): C2-H15 1.09, 1.34, 2.60; C3-O5 1.41, 2.00, 3.35; O5-H15 2.48, 1.30, 0.96